Easiest reactions found, calculated (gas phase, no zero-point energy; products apart; closed-shell steps only)

**NCN1CC(O)(S)C1**

| product | reaction energy (kJ/mol) | barrier (kJ/mol) |
|---|---|---|
| NCN1CC(=S)C1.O | 50 ± 2 | 172 ± 2 |
| NCN1CC(=O)C1.S | 37 ± 2 | 207 ± 2 |
| CN(CN)CC(O)=S | -75 ± 2 | 261 ± 2 |
| NCN1C=C(O)C1.S | 109 ± 2 | 275 ± 2 |
| NCNCC(=O)CS | -75 ± 2 | 287 ± 9 |
| CN(CN)CC(=O)S | -83 ± 2 | 318 ± 2 |

---

**C=C/C(C)=C1/CCSO1**

| product | reaction energy (kJ/mol) | barrier (kJ/mol) |
|---|---|---|
| C=CC(C)C(=O)CC=S | -27 ± 3 | 166 ± 9 |
| CC1=CCC12CCSO2 | 35 ± 3 | 218 ± 3 |
| C/C=C(/C)C1=CCSO1 | 2 ± 3 | 272 ± 3 |

---

**C[C@@H]1N[C@@H](C)C1(C)C(=O)CO**

| product | reaction energy (kJ/mol) | barrier (kJ/mol) |
|---|---|---|
| C/C=N/C(C)/C(C)=C(\O)CO | 2 ± 3 | 145 ± 3 |
| C[C@@H]1NCC[C@]1(C)C(=O)CO | -67 ± 3 | 432 ± 9 |
| C=O.C[C@@H]1N[C@@H](C)C1(C)C=O | 110 ± 3 | 452 ± 3 |

---

**C=CC(F)C(=N)SN(C)CC**

| product | reaction energy (kJ/mol) | barrier (kJ/mol) |
|---|---|---|
| CCN(C)SC1=NCCC1F | -47 ± 3 | 383 ± 3 |

---

**COC1(Cl)CCCO1**

| product | reaction energy (kJ/mol) | barrier (kJ/mol) |
|---|---|---|
| COC1=CCCO1.Cl | 94 ± 2 | 100 ± 2 |
| COC(=O)CCCCl | -67 ± 2 | 217 ± 2 |
| COCCCC(=O)Cl | -3 ± 2 | 315 ± 2 |
| C=CCC(O)(Cl)OC | 36 ± 2 | 348 ± 2 |
| CO/C(Cl)=C\CCO | 87 ± 2 | 350 ± 2 |

---

**CO/C(O)=C/C(O)O**

| product | reaction energy (kJ/mol) | barrier (kJ/mol) |
|---|---|---|
| COC(=O)/C=C/O.O | -31 ± 1 | 90 ± 1 |
| COC(=O)/C=C\O.O | -61 ± 1 | 155 ± 1 |
| CO/C(O)=C/C=O.O | -16 ± 1 | 194 ± 1 |
| COC(O)=C=CO.O | 152 ± 1 | 313 ± 1 |

---

**C[C@@H]1CC[SiH2]C[C@@]1(F)CBr**

| product | reaction energy (kJ/mol) | barrier (kJ/mol) |
|---|---|---|
| CC1CC[SiH2]C=C1CBr.F | 62 ± 3 | 239 ± 3 |
| CC1CC[SiH2]C/C1=C/Br.F | 83 ± 3 | 254 ± 3 |
| C[C@@]1(F)CC[SiH2]C[C@@H]1CBr | 0 ± 3 | 331 ± 3 |
| C=CCC[SiH2]CC(F)CBr | 104 ± 3 | 363 ± 10 |

---

**C[C@@H]1[C@H](Cl)[C@H]1C=O**

| product | reaction energy (kJ/mol) | barrier (kJ/mol) |
|---|---|---|
| CC(/C=C\O)=C\Cl | -5 ± 2 | 234 ± 2 |
| C/C=C(Cl)/C=C\O | -13 ± 2 | 242 ± 2 |
| C=CC(Cl)/C=C/O | 21 ± 2 | 274 ± 2 |
| C[C@H]1/C(=C/O)[C@H]1Cl | 84 ± 2 | 308 ± 2 |
| CC1C=C1C=O.Cl | 184 ± 2 | 338 ± 2 |